Calculated start, saddle point and product (gas phase, electronic energies; from a machine-learned potential, ±0.6 kcal/mol)

CC1(O)CCSNC1 → CC1=CCSNC1.O (loss of water)

Reactant (Å):
C -0.53 1.82 0.68
C 0.06 0.55 0.11
O 1.21 0.86 -0.70
C -0.93 -0.13 -0.83
C -0.39 -1.42 -1.44
S 0.08 -2.59 -0.14
N 1.11 -1.63 0.80
C 0.50 -0.39 1.24
H 0.18 2.31 1.35
H -0.78 2.51 -0.12
H -1.44 1.60 1.25
H 1.78 1.44 -0.20
H -1.84 -0.35 -0.27
H -1.17 0.58 -1.63
H -1.15 -1.92 -2.04
H 0.47 -1.22 -2.07
H 1.96 -1.43 0.28
H -0.37 -0.64 1.86
H 1.22 0.14 1.87

Transition state (Å), 71.7 kcal/mol above it:
C -0.79 1.64 0.95
C -0.26 0.38 0.37
O 1.43 1.08 -0.67
C -0.72 -0.06 -0.90
C -0.68 -1.51 -1.36
S 0.25 -2.61 -0.26
N 1.27 -1.55 0.58
C 0.53 -0.52 1.28
H -0.07 2.11 1.61
H -1.07 2.34 0.16
H -1.69 1.39 1.52
H 2.04 1.82 -0.70
H -1.56 0.51 -1.29
H 0.30 0.56 -1.30
H -1.70 -1.91 -1.39
H -0.28 -1.56 -2.37
H 1.92 -1.09 -0.05
H -0.19 -1.01 1.95
H 1.21 0.08 1.88

Product (Å), at 10.9 kcal/mol:
C -1.10 1.57 1.09
C -0.61 0.29 0.47
O 2.17 0.77 -0.99
C -1.00 -0.10 -0.75
C -0.62 -1.38 -1.42
S 0.09 -2.58 -0.27
N 1.07 -1.57 0.67
C 0.34 -0.50 1.34
H -0.27 2.24 1.31
H -1.80 2.08 0.43
H -1.61 1.36 2.03
H 2.53 1.44 -1.57
H -1.67 0.55 -1.30
H 1.22 0.90 -1.01
H -1.51 -1.86 -1.83
H 0.07 -1.20 -2.25
H 1.83 -1.18 0.11
H -0.22 -0.93 2.17
H 1.08 0.18 1.76

Bond lengths, start to saddle to product (Å; atoms in order): C2-O3 1.43, 2.10, 3.18; C4-H14 1.09, 1.26, 2.45; O3-H14 2.57, 1.39, 0.96


C=C1C=N[C@@H](C)[C@@H]1C → C/C=N/C1C/C1=C\C ([3,3] sigmatropic shift)

Reactant (Å):
C 1.56 1.10 1.76
C 0.75 0.24 1.14
C 0.55 -1.16 1.50
N -0.09 -1.86 0.65
C -0.43 -1.00 -0.50
C -1.85 -1.22 -0.95
C -0.12 0.45 -0.08
C 0.48 1.32 -1.17
H 1.69 2.12 1.41
H 2.13 0.80 2.63
H 0.93 -1.61 2.41
H 0.25 -1.29 -1.31
H -2.09 -0.59 -1.80
H -2.01 -2.26 -1.24
H -2.54 -0.98 -0.14
H -1.06 0.90 0.26
H -0.19 1.38 -2.03
H 1.43 0.91 -1.50
H 0.66 2.34 -0.82

Transition state (Å), 74.5 kcal/mol above it:
C 1.87 0.44 1.26
C 0.50 0.63 0.93
C -0.16 -0.55 1.54
N -0.77 -1.56 0.89
C -1.20 -1.41 -0.34
C -1.65 -2.60 -1.11
C 0.01 1.51 0.02
C 0.87 2.50 -0.70
H 2.67 0.68 0.57
H 2.14 -0.03 2.19
H 0.00 -0.72 2.60
H -1.21 -0.44 -0.83
H -2.65 -2.44 -1.53
H -0.98 -2.78 -1.96
H -1.65 -3.48 -0.48
H -1.05 1.53 -0.15
H 0.33 2.95 -1.53
H 1.77 2.04 -1.10
H 1.20 3.31 -0.04

Product (Å), at 39.5 kcal/mol:
C 1.55 -0.12 1.06
C 0.39 0.71 0.73
C 0.12 -0.56 1.40
N -0.41 -1.72 0.74
C -0.96 -1.57 -0.39
C -1.51 -2.72 -1.16
C -0.06 1.83 0.18
C 0.83 2.88 -0.42
H 2.02 -0.67 0.25
H 2.20 0.16 1.87
H -0.13 -0.54 2.45
H -1.05 -0.57 -0.85
H -2.56 -2.55 -1.40
H -0.98 -2.83 -2.10
H -1.41 -3.64 -0.58
H -1.13 2.02 0.17
H 0.59 3.04 -1.47
H 1.87 2.60 -0.34
H 0.69 3.84 0.09

Bond lengths, start to saddle to product (Å; atoms in order): C5-C7 1.54, 3.18, 3.57; C1-C3 2.50, 2.28, 1.53